Isomers by computed energy, eV (gas phase, no zero-point energy; best shapes found; ±0.016 eV)

C#CCCC(O)C(C)=O  0.00
C1=CO[C@H]([C@H]2CO2)CC1  0.15
C=C1CC[C@@H]([C@H]2CO2)O1  0.17
C#CCCC(O)CC=O  0.26
C#CCC/C(O)=C/CO  0.54
C#CCC[C@H](O)[C@H]1CO1  1.25

C#CCC1CCC=CO1  0.00
C#CCC1CCC(=C)O1  0.01
C#CCCC1CC(=C)O1  0.81
C#CCCC(O)CC#C  1.14